Lowest calculated barriers found (electronic energies, gas phase; products apart; closed-shell steps only; machine-learned potential)

**CC1(C)CSCC(N)C1**
* CC1(C)C=CCSC1.N, ΔE = 16.5 ± 0.6 kcal/mol, activation energy 77.5 ± 0.6 kcal/mol  (loss of ammonia)
* CC(N)CC(C)(C)C=S, ΔE = 19.4 ± 0.6 kcal/mol, activation energy 85.0 ± 2.1 kcal/mol
* CC[C@@]1(C)C[C@H](N)CS1, ΔE = 3.2 ± 0.6 kcal/mol, activation energy 95.2 ± 0.6 kcal/mol
* CSCC(C)(C)CC=N, ΔE = 18.7 ± 0.6 kcal/mol, activation energy 102.9 ± 0.7 kcal/mol
* CC(C)(C)CSCC=N, ΔE = 16.5 ± 0.6 kcal/mol, activation energy 106.5 ± 0.6 kcal/mol